Calculated start, saddle point and product (gas phase, no zero-point energy; ±3 kJ/mol)

CC1(PO)C=[N+]1[c-]1ccc(Br)n1 → C[C@]1(P=O)CN1C1=N[C@H](Br)C=C1

20
reactant, positions in Å
Br -3.62 1.85 -2.83
C -2.43 1.03 -1.64
N -1.29 1.59 -1.32
C -0.73 0.68 -0.46
C -1.56 -0.45 -0.23
C -2.67 -0.23 -1.01
H -1.36 -1.27 0.45
H -3.55 -0.84 -1.12
C 1.37 -0.11 2.25
C 1.56 0.15 0.77
P 2.39 -1.17 -0.21
O 1.31 -2.40 -0.17
C 1.57 1.55 0.25
N 0.47 0.90 0.08
H 0.88 -1.07 2.41
H 2.35 -0.15 2.73
H 0.78 0.68 2.70
H 2.06 -0.55 -1.44
H 0.45 -2.15 -0.53
H 2.08 2.37 -0.22

20
transition state, 173 kJ/mol above the reactant
Br -2.39 0.44 -3.41
C -1.73 0.13 -1.66
N -0.92 1.11 -1.06
C -0.97 0.78 0.21
C -1.96 -0.19 0.55
C -2.50 -0.56 -0.65
H -2.16 -0.60 1.53
H -3.24 -1.32 -0.85
C 1.99 -0.51 2.02
C 1.50 0.18 0.79
P 1.71 -0.63 -0.95
O 0.42 -1.34 -1.40
C 1.27 1.55 0.56
N 0.14 1.05 1.02
H 1.51 -1.49 2.10
H 3.06 -0.67 1.95
H 1.76 0.08 2.91
H 1.70 0.67 -1.56
H -0.70 -0.70 -1.69
H 1.57 2.44 0.04

20
product, -141 kJ/mol relative to the reactant
Br -3.55 0.97 -2.51
C -1.99 -0.10 -2.05
N -0.94 0.73 -1.51
C -0.69 0.24 -0.35
C -1.55 -0.89 0.04
C -2.35 -1.11 -1.00
H -1.51 -1.41 0.98
H -3.13 -1.85 -1.12
C 1.79 0.36 2.43
C 1.44 0.15 0.98
P 2.04 -1.42 0.24
O 1.40 -1.57 -1.08
C 1.46 1.33 0.03
N 0.22 0.82 0.53
H 1.22 -0.30 3.08
H 2.85 0.17 2.61
H 1.58 1.39 2.72
H 1.66 1.14 -1.02
H -1.67 -0.54 -3.00
H 1.78 2.28 0.44

Changing bonds at start, saddle and product (Å; atoms numbered as listed): P11–H18 1.42, 1.44, 2.88; O12–H19 0.96, 1.32, 3.76; C2–H19 4.44, 1.32, 1.09; C13–H18 2.74, 2.33, 1.08


C=C=C(CC)C(N)OCC → C=C/C(=C/N)CC.CC=O (loss of acetaldehyde)

25
reactant, positions in Å
C -0.43 0.25 -2.83
C -0.37 -0.25 -1.62
C -0.32 -0.73 -0.40
C 0.29 -2.06 -0.05
C 1.09 -2.69 -1.18
C -0.88 0.10 0.74
N -1.78 -0.69 1.54
O 0.18 0.58 1.57
C 0.94 1.64 0.99
C 0.23 2.98 1.08
H 0.36 0.87 -3.23
H -1.28 0.04 -3.46
H 0.93 -1.92 0.82
H -0.51 -2.74 0.25
H 1.49 -3.65 -0.88
H 0.47 -2.84 -2.07
H 1.93 -2.05 -1.47
H -1.44 0.94 0.33
H -1.27 -1.44 1.98
H -2.15 -0.11 2.28
H 1.18 1.40 -0.05
H 1.87 1.67 1.55
H 0.88 3.77 0.71
H -0.02 3.20 2.12
H -0.69 2.99 0.49

25
transition state, 166 kJ/mol above the reactant
C 0.14 0.59 -2.37
C 0.04 0.16 -1.12
C -0.49 -0.75 -0.25
C 0.13 -2.12 -0.04
C 0.95 -2.61 -1.21
C -1.28 -0.19 0.77
N -1.81 -0.96 1.78
O 0.10 0.82 1.67
C 0.80 1.60 0.89
C 0.29 3.01 0.65
H 0.80 1.40 -2.64
H -0.46 0.15 -3.16
H 0.75 -2.09 0.86
H -0.68 -2.83 0.17
H 1.34 -3.61 -1.01
H 0.35 -2.65 -2.12
H 1.80 -1.95 -1.41
H -1.85 0.70 0.54
H -1.18 -1.67 2.12
H -2.17 -0.41 2.54
H 0.73 1.04 -0.28
H 1.89 1.52 1.01
H 0.89 3.52 -0.11
H 0.34 3.59 1.58
H -0.75 2.99 0.32

25
product, -52 kJ/mol relative to the reactant
C 0.26 1.43 -2.51
C 0.79 0.78 -1.48
C 0.14 -0.25 -0.67
C 0.99 -1.37 -0.14
C 1.06 -2.55 -1.11
C -1.19 -0.19 -0.44
N -1.95 -1.15 0.21
O -0.59 -0.05 2.78
C 0.08 0.82 2.27
C -0.39 2.22 2.03
H 0.81 2.21 -3.02
H -0.73 1.20 -2.89
H 2.00 -0.99 0.04
H 0.62 -1.71 0.83
H 1.72 -3.33 -0.74
H 0.07 -2.98 -1.26
H 1.43 -2.22 -2.08
H -1.76 0.64 -0.82
H -1.42 -1.78 0.80
H -2.73 -0.77 0.73
H 1.82 1.01 -1.20
H 1.12 0.61 1.95
H -0.34 2.43 0.96
H 0.29 2.92 2.53
H -1.40 2.36 2.40

Bond lengths, start to saddle to product (Å; atoms in order): C6–O8 1.43, 1.93, 3.28; C9–H21 1.09, 1.30, 3.88; C2–H21 2.75, 1.40, 1.09


CP1OCO[C@](O)(CO)[C@H]1Cl → C[C@@H]1P(Cl)OCO[C@]1(O)CO

21
reactant, positions in Å
C 0.99 0.88 2.04
P 1.89 -0.16 0.81
O 2.16 0.88 -0.42
C 1.14 1.18 -1.37
O -0.14 1.09 -0.82
C -0.61 -0.23 -0.63
O -1.09 -0.77 -1.82
C -1.82 -0.09 0.28
O -2.44 -1.34 0.49
C 0.47 -1.11 0.06
Cl 1.26 -2.24 -1.10
H 0.21 1.50 1.61
H 1.74 1.52 2.50
H 0.59 0.23 2.82
H 1.28 2.20 -1.68
H 1.25 0.50 -2.21
H -0.43 -1.37 -2.19
H -2.50 0.62 -0.20
H -1.54 0.29 1.25
H -2.66 -1.69 -0.38
H -0.01 -1.75 0.79

21
transition state, 196 kJ/mol above the reactant
C 0.69 0.26 2.09
P 1.98 -0.48 0.66
O 2.28 0.77 -0.29
C 1.34 1.16 -1.31
O 0.05 1.26 -0.80
C -0.57 0.01 -0.56
O -0.91 -0.66 -1.72
C -1.90 0.36 0.12
O -2.54 -0.80 0.59
C 0.34 -0.86 0.31
Cl 1.51 -2.27 -1.57
H -0.39 0.15 2.12
H 0.94 1.32 2.00
H 1.12 -0.21 2.96
H 1.64 2.15 -1.63
H 1.40 0.42 -2.11
H -0.18 -1.28 -1.94
H -2.48 0.88 -0.64
H -1.75 1.02 0.96
H -2.73 -1.35 -0.18
H -0.10 -1.73 0.77

21
product, -107 kJ/mol relative to the reactant
C 0.24 0.04 2.03
P 2.14 -0.75 0.27
O 2.37 0.65 -0.50
C 1.37 1.16 -1.39
O 0.14 1.30 -0.77
C -0.49 0.08 -0.41
O -0.73 -0.73 -1.53
C -1.87 0.51 0.06
O -2.61 -0.59 0.56
C 0.33 -0.65 0.66
Cl 2.08 -2.12 -1.33
H -0.77 -0.02 2.40
H 0.54 1.08 1.96
H 0.90 -0.46 2.75
H 1.70 2.15 -1.68
H 1.31 0.50 -2.25
H 0.00 -1.35 -1.65
H -2.36 0.97 -0.80
H -1.79 1.24 0.85
H -2.70 -1.22 -0.16
H -0.03 -1.67 0.75

Changing bonds at start, saddle and product (Å; atoms numbered as listed): C1–P2 1.83, 2.06, 2.70; C10–Cl11 1.81, 2.62, 3.03; C1–C10 2.85, 2.13, 1.53; P2–Cl11 2.90, 2.90, 2.11